Calculated barriers (gas phase, no zero-point energy; ±0.7 kcal/mol)

Reactions of C=CC(C)(C=O)OC(=N)S

| product | barrier (kcal/mol) | kind |
|---|---|---|
| C/C(C=O)=C/CNC(=O)S | 32.9 | [3,3] sigmatropic shift |
| C=CC(C)(C=O)OC(N)=S | 34.8 | [1,3] hydrogen shift |
| C=C[C@@]1(C)OC(=S)N[C@H]1O | 37.0 |  |
| C=C[C@@]1(C)OC(S)=N[C@H]1O | 37.4 |  |
| C=CC(C)(O)C=O.N=C=S | 39.4 |  |
| C[C@@H]1NC(=S)O[C@]1(C)C=O | 44.4 |  |
| C[C@@H]1SC(=N)O[C@]1(C)C=O | 56.2 |  |
| C=CC(C)(O)C=O.N#CS | 67.8 |  |